Calculated relative energies of isomers, kcal/mol (gas phase, electronic energies; best shapes found; ±0.6 kcal/mol)

CC1CC(=O)C(=O)N1 < CC1CC(=O)C(O)=N1 < C=CCC(=O)C(N)=O < CC(CC=O)N=C=O < C=C(C)NC(=O)C=O < C=CNC(=O)C(=C)O < CC(C=C=O)NC=O < C=C(O)C(=O)/N=C\C < CC1=[NH+]C([O-])=C(O)C1
0.0, 7.8, 9.9, 10.1, 15.3, 17.9, 19.8, 23.8, 40.0